Lowest calculated barriers found (electronic energies, gas phase; reactants and products apart; closed-shell steps only)

# C[C@@H]1[C@H]2C[C@](F)(Br)[C@@H](Cl)[C@@H]12

| product | barrier (kcal/mol) | reaction energy (kcal/mol) | kind |
|---|---|---|---|
| Br.C[C@@H]1[C@H]2C=C(F)[C@@H](Cl)[C@@H]12 | 51 ± 1 | 19 ± 1 | loss of hydrogen bromide |
| Br.C[C@@H]1[C@H]2CC(F)=C(Cl)[C@@H]12 | 53 ± 1 | 20 ± 1 | loss of hydrogen bromide |
| C[C@@H]1[C@H]2C=C(Br)[C@@H](Cl)[C@@H]12.F | 67 ± 1 | 12 ± 1 | loss of hydrogen fluoride |
| C[C@@H](Cl)[C@H]1[C@H]2C[C@](F)(Br)[C@H]21 | 88 ± 2 | 19 ± 1 |  |

# C=C(N)F.C=C=NNC

| product | barrier (kcal/mol) | reaction energy (kcal/mol) | kind |
|---|---|---|---|
| CN/N=C(\C)CC(=N)F | 26 ± 1 | -47 ± 1 | addition |
| CN/N=C(/C)CC(=N)F | 32 ± 1 | -45 ± 1 | addition |
| CN/N=C\CCC(=N)F | 34 ± 1 | -44 ± 1 | addition |
| C=C(N)F.CC#[N+][N-]C | 38 ± 1 | 8 ± 1 |  |

# C=CCCSCS

| product | barrier (kcal/mol) | reaction energy (kcal/mol) | kind |
|---|---|---|---|
| C=CCCS.C=S | 42 ± 1 | 25 ± 1 |  |
| C1CCSCSC1 | 61 ± 2 | -17 ± 1 |  |
| C[C@@H]1CCS[C@@H]1S | 82 ± 1 | -22 ± 1 |  |
| C=CCCCSS | 86 ± 1 | -7 ± 1 |  |
| SC1CCCCS1 | 89 ± 1 | -23 ± 1 |  |

# C/C(Br)=C(/C)C1CO1

| product | barrier (kcal/mol) | reaction energy (kcal/mol) | kind |
|---|---|---|---|
| C/C(Br)=C(/C)CC=O | 50 ± 2 | -22 ± 1 |  |
| C/C(=C/C=O)C(C)Br | 51 ± 2 | -24 ± 1 |  |
| C=C(Br)/C(C)=C/CO | 62 ± 1 | -9 ± 1 |  |

# S=C1CC=NC2=C1OCN2

| product | barrier (kcal/mol) | reaction energy (kcal/mol) | kind |
|---|---|---|---|
| [S-]C1=CCN=C2NC[O+]=C12 | 34 ± 1 | 21 ± 2 | [1,2] hydrogen shift |
| S=C1C=CN=C2NCOC12 | 44 ± 1 | -4 ± 1 | [1,5] hydrogen shift |
| SC1=C2OCN=C2N=CC1 | 61 ± 1 | -9 ± 1 | [1,5] hydrogen shift |

# CC#CC1CC(N)=CS1

| product | barrier (kcal/mol) | reaction energy (kcal/mol) | kind |
|---|---|---|---|
| CC1=C=CCC1(N)C=S | 58 ± 2 | 48 ± 1 | [3,3] sigmatropic shift |
| C/C=C1/C2CC(=N)[CH-][S+]12 | 65 ± 2 | 38 ± 1 |  |
| CC#CC1CC(=N)CS1 | 68 ± 1 | -2 ± 1 | [1,3] hydrogen shift |
| CC#CC(C)SC=C=N | 110 ± 1 | 24 ± 1 |  |

# C[C@@]1(O)N=C[C@@H]1N

| product | barrier (kcal/mol) | reaction energy (kcal/mol) | kind |
|---|---|---|---|
| C/C(O)=N/C=C/N | 34 ± 1 | -15 ± 1 | ring opening |
| CC(=O)C(N)C=N | 54 ± 1 | -17 ± 1 |  |
| CC1=N[C@H](O)[C@@H]1N | 63 ± 1 | -2 ± 1 | [1,3] shift of a group |
| C=C1N=CC1N.O | 75 ± 1 | 22 ± 1 | loss of water |

# N/C=C/C1(CO)CC1

| product | barrier (kcal/mol) | reaction energy (kcal/mol) | kind |
|---|---|---|---|
| NC1C=C(CO)CC1 | 49 ± 2 | -18 ± 1 | [1,3] shift of a group |
| C=C/C(=C\CN)CO | 59 ± 1 | -1 ± 1 |  |
| NC1CC2(CC2)CO1 | 60 ± 1 | -9 ± 1 |  |
| N=CCC1(CO)CC1 | 67 ± 1 | 1 ± 1 | [1,3] hydrogen shift |
| [NH3+]/C=[C-]/C1(CO)CC1 | 73 ± 1 | 68 ± 1 | [1,3] hydrogen shift |
| C=C(/C=C/N)CCO | 74 ± 1 | -10 ± 1 |  |

# CC(=C=C1CCC1)C=S

| product | barrier (kcal/mol) | reaction energy (kcal/mol) | kind |
|---|---|---|---|
| C/C1=C/SCCCC#C1 | 51 ± 1 | -9 ± 1 | [1,5] shift of a group |
| C=C1CC/C1=C(\C)C=S | 58 ± 2 | -14 ± 1 | [1,3] shift of a group |

# C#CC(/C=C(\N)S)=N\C

| product | barrier (kcal/mol) | reaction energy (kcal/mol) | kind |
|---|---|---|---|
| C#C/C(=C/C(=N)S)NC | 7 ± 1 | -2 ± 1 | [1,5] hydrogen shift |
| C#CC(/C=C(\[NH3+])[S-])=N\C | 36 ± 1 | 13 ± 1 | [1,3] hydrogen shift |
| C=C1/C(=N\C)C1C(=N)S | 60 ± 1 | 20 ± 1 |  |
| C#C.CN=C=CC(=N)S | 62 ± 1 | 36 ± 1 | loss of acetylene |

# C=CCC1CP1.N=C1CCN1S

| product | barrier (kcal/mol) | reaction energy (kcal/mol) | kind |
|---|---|---|---|
| SN1CC/C1=N\CCCC1CP1 | 56 ± 1 | -18 ± 1 | addition |

# C1=C2NC12.CCO/C=N/C

| product | barrier (kcal/mol) | reaction energy (kcal/mol) | kind |
|---|---|---|---|
| CCO/C=N/CC1C=CN1 | 16 ± 1 | -72 ± 1 |  |